Calculated reactions (gas phase, electronic energies; products apart; ±0.03 eV)

reactant: CC1=C[O:1][C@H:2](N=N)[O:3][C@H:4]1C
product: C/C(C=[O:1])=[CH:4]\C.N=N[CH:2]=[O:3]
bonds: broken O1-C2, O3-C4
barrier: 1.64 eV
reaction energy: 0.57 eV

reactant: CC1=CO[C@H:1](N=[NH:2])[O:3][C@H:4]1C
product: C/C(=C/O/[CH:1]=N\[NH2:2])[C:4](C)=[O:3]
bonds: broken C1-O3, C4-H5; formed N2-H5
barrier: 1.95 eV
reaction energy: -0.29 eV

reactant: CC1=CO[C@H:1]([N:2]=[NH:3])[O:4][C@H]1C
product: C/C(=C/O[CH:1])C(C)[OH:4].[N:2]#[N:3]
bonds: broken C1-N2, C1-O4, N3-H5; formed O4-H5
barrier: 2.04 eV
reaction energy: 0.86 eV

reactant: CC1=C[O:1][C@@H:2]([N:3]=[NH:4])O[C@@H]1C
product: C/C(=C/[OH:1])C(C)O[CH:2].[N:3]#[N:4]
bonds: broken O1-C2, C2-N3, N4-H5; formed O1-H5
barrier: 2.30 eV
reaction energy: 0.66 eV

reactant: C[C@@H]1O[C@@H:3](N=[NH:4])[O:2]C=[C:1]1C
product: C[C@@H]1O[CH:3]=N[NH:4][C@:1]1(C)C=[O:2]
bonds: broken O2-C3; formed C1-N4
barrier: 2.63 eV
reaction energy: -0.75 eV

reactant: CC1=CO[C@H](N=N)[O:1][C@H:2]1[CH3:3]
product: C/C(=C/OC(N=N)[OH:1])[CH:2]=[CH2:3]
bonds: broken O1-C2, C3-H4; formed O1-H4
barrier: 3.17 eV
reaction energy: 0.49 eV